CS(=O)(=O)CN=C=S with 10 partners: lowest computed barriers found (gas phase, no zero-point energy; reactants and products apart; closed-shell steps only; machine-learned potential)

cyclopentadiene: CS(=O)(=O)CN1C(=S)[C@@H]2C=C[C@H]1C2, barrier 106 ± 4 kJ/mol, ΔE -88 ± 4 kJ/mol
phosphaethene: CS(=O)(=O)/C=N\C(=S)CP, barrier 129 ± 3 kJ/mol, ΔE -36 ± 3 kJ/mol
hydrogen fluoride: CS(=O)(O)(F)CN=C=S, barrier 146 ± 3 kJ/mol, ΔE +138 ± 3 kJ/mol
hydrogen sulfide: CS(=O)(=O)CNC(=S)S, barrier 168 ± 3 kJ/mol, ΔE -63 ± 3 kJ/mol
isoprene: CC(C)=CCC(N=C=S)S(C)(=O)=O, barrier 183 ± 9 kJ/mol, ΔE -111 ± 4 kJ/mol
formic acid: C=S(=O)(CN=C=S)OC(O)O, barrier 205 ± 3 kJ/mol, ΔE +192 ± 3 kJ/mol
hydrazine: CS(=O)(O)(CN=C=S)NN, barrier 215 ± 3 kJ/mol, ΔE +174 ± 3 kJ/mol
N,N-dimethylvinylamine: CN(C)CCOS(C)(=O)=CN=C=S, barrier 301 ± 4 kJ/mol, ΔE +133 ± 4 kJ/mol
trimethylphosphine: CP(C)CC(=S)NCS(C)(=O)=O, barrier 311 ± 4 kJ/mol, ΔE -78 ± 4 kJ/mol
nitrone: C=NC.COS(=O)(=O)CN=C=S, barrier 313 ± 4 kJ/mol, ΔE -125 ± 4 kJ/mol